Loss of ethane: 10 computed examples (gas phase, no zero-point energy; products apart; closed-shell steps only; machine-learned potential)

reaction energy, barrier in eV
CCC1(F)C=C(C)CO1 → CC.Cc1coc(F)c1: 0.83 ± 0.03, 3.56 ± 0.03
CCOC(C)SSCC → CC.CCSSC(C)=O: -0.17 ± 0.03, 3.81 ± 0.03
CCCP → C=P.CC: 1.04 ± 0.01, 3.88 ± 0.09
CCC/C(C#CO)=C\O → C=C(C#CO)C=O.CC: 0.61 ± 0.02, 2.86 ± 0.02
CCC(O)C(=S)NCON → CC.NOCNC(=S)C=O: 0.72 ± 0.03, 3.86 ± 0.03
CCPCO → CC.O=CP: 0.67 ± 0.02, 3.74 ± 0.02
C=C(CC)[Si](C)(C)CC → C=C(CC)[Si](=C)C.CC: 2.21 ± 0.03, 4.11 ± 0.03
C#C/C(C(=C)CC)=C(/C)F → C#CC(=C=C)C(=C)F.CC: 1.65 ± 0.03, 4.03 ± 0.03
CCC/C(=C/NC)C(C)CC → C/C=C(\C=N\C)CCC.CC: 0.58 ± 0.03, 2.98 ± 0.03
CC/C(=N\O)NC → CC.CN=C=NO: 1.56 ± 0.02, 4.53 ± 0.02